Addition, calculated (gas phase, electronic energies; relative to separate molecules; closed-shell steps only)

barrier, reaction energy in kcal/mol
C=CN(C)C.CP(C)CS>>CN(C)CCC(S)P(C)C  87.6 ± 0.7  -20.2 ± 0.7
C1=CCC=C1.SCC1CC1>>C1=CC(SCC2CC2)CC1  29.5 ± 0.7  -17.8 ± 0.7
C=COC.CC(C)(C)CS>>COCCCC(C)(C)CS  103.3 ± 0.8  -17.8 ± 0.7
C#[N+][O-].C=C(C)CS>>C=NO/C=C(\C)CS  43.5 ± 0.6  -24.6 ± 0.6
C=CN(C)C.CC(=O)CS>>C/C(=C\S)OCCN(C)C  50.0 ± 0.7  0.8 ± 0.7
C=C(C)CN=[N+]=[N-].C=CC=C>>C=C(C)C(C/C=C\C)N=[N+]=[N-]  42.7 ± 2.1  -23.8 ± 0.8